Easiest reactions found, calculated (electronic energies, gas phase; products apart; closed-shell steps only)

CSCCOC(C)C
→ C=CC.CSCCO: activation energy 70.7 ± 0.6 kcal/mol, ΔE 17.2 ± 0.6 kcal/mol
→ C=CSC.CC(C)O: activation energy 71.6 ± 0.6 kcal/mol, ΔE 13.5 ± 0.6 kcal/mol
→ CCC.CSCC=O: activation energy 92.1 ± 2.1 kcal/mol, ΔE 5.8 ± 0.6 kcal/mol
→ CSC(C)OC(C)C: activation energy 102.3 ± 0.6 kcal/mol, ΔE -2.5 ± 0.6 kcal/mol